Calculated reaction path (gas phase, electronic energies; ±0.5 kcal/mol)

CC1CC(Br)=N1 → C=C(Br)/N=C/C (ring opening)

Reactant (Å):
C 0.32 -1.54 0.04
C 0.13 -0.18 0.66
C -0.89 0.77 -0.03
C 0.38 1.53 -0.25
Br 0.70 3.18 -1.09
N 1.24 0.77 0.31
H 1.24 -2.00 0.42
H 0.41 -1.46 -1.04
H -0.52 -2.20 0.28
H 0.01 -0.23 1.74
H -1.36 0.38 -0.93
H -1.63 1.25 0.61

Transition state (Å), 34 kcal/mol above it:
C 0.57 -1.69 -0.13
C 0.49 -0.28 0.34
C -1.19 1.03 0.14
C 0.04 1.61 -0.25
Br 0.33 3.47 -0.42
N 0.99 0.73 -0.45
H 0.12 -2.38 0.58
H 1.63 -1.95 -0.24
H 0.11 -1.81 -1.10
H 0.43 -0.10 1.40
H -1.93 1.56 0.72
H -1.56 0.26 -0.52

Product (Å), at -1 kcal/mol:
C 1.27 -1.71 -0.32
C 0.53 -0.50 0.13
C -1.76 1.39 0.42
C -0.57 1.47 -0.19
Br 0.24 3.15 -0.52
N 0.17 0.40 -0.70
H 0.70 -2.61 -0.06
H 2.22 -1.78 0.20
H 1.44 -1.68 -1.39
H 0.30 -0.39 1.19
H -2.29 2.27 0.73
H -2.21 0.42 0.56

Changing bonds at start, saddle and product (Å; atoms numbered as listed): C2-C3 1.55, 2.14, 2.98